Calculated barriers (gas phase, electronic energies; relative to separate molecules; machine-learned potential, ±4 kJ/mol)

From COC1(N)CC1.OCOCC=S
1. COC1(NSCCOCO)CC1; barrier 211 kJ/mol